Calculated relative energies of isomers, kJ/mol (electronic energies, gas phase; best shapes found; ±3 kJ/mol)

isomer,energy
C/C=C(Br)\C=C(/C)P(C)N,0
C=C/C(Br)=C\C(C)P(C)N,4
C=C(/C=C(/Br)CC)P(C)N,9
CC/C(Br)=C\C1(C)CP1N,19

---

isomer,energy
C=CC(=O)/C(C)=C/CF,0
CC(/C=C/F)=C1/CCO1,67
C/C(=C\CF)C1=CCO1,101
C/C(CCF)=C1/C=CO1,111

---

isomer,energy
CN(C)CC(=O)C(=O)CC#N,0
CN(C)CC(=O)/C(O)=C/C#N,1
CN(C)/C=C(/O)C(=O)CC#N,12
CN(C)CC(=O)C(=O)C=C=N,75
CN(C)CC1(O)O/C1=C/C#N,108
CN(C)/C=C1/OC1(O)CC#N,130
CN(C)CC(=O)C(=O)C1C=N1,173

---

isomer,energy
CC(=O)/C(O)=C/C#N,0
CC(=O)C(=O)CC#N,6
C=C1OC(=N)CC1=O,23
C=C(O)C(=O)CC#N,26
CC(=O)C(=O)C=C=N,76
C=C=NC(=O)C(C)=O,103
CC1(O)O/C1=C/C#N,131

---

isomer,energy
C=C(C)CC(=O)c1ccc(C)o1,0
C=C(C)CC(=O)/C(O)=C/C#CC,141
C=C(C)CC(=O)C(=O)CC#CC,150

---

isomer,energy
CC#CCBO,0
C=C=C(C)BO,1
C/C=C1/CB1O,63